Hydrogen shift, calculated reaction energy (gas phase, electronic energies; closed-shell steps only; ±3 kJ/mol)

(reaction energy; kJ/mol)
O=NC1=CNCC1=O → O=NC1C=[NH+]C=C1[O-]: 121
CCC1=NCCN(C)C1O → CCC1=N[CH-]C[NH+](C)C1O: 207
C1CC[C@@H]([C@@H]2CS2)NC1 → [CH-]1CC[C@@H]([C@@H]2CS2)[NH2+]C1: 297
[O-]/[O+]=C\c1ccco1 → OO/C=C1\C=C=CO1: 213
O=C1NCCNN1 → O=C1N[CH-]C[NH2+]N1: 316
C[C@@H]1CN(C)[C@H](C)N=N1 → CC1=N[N-]C(C)[NH+](C)C1: 148